Easiest reactions found, calculated (electronic energies, gas phase; reactants and products apart)

Start: O=C=C=C1SNC1=O
  N=C=O.O=C=C=C=S   barrier 188 ± 9 kJ/mol, ΔE -110 ± 2 kJ/mol
  N=C1OC(=C=O)C1=S   barrier 207 ± 9 kJ/mol, ΔE 35 ± 2 kJ/mol
  [O-]C#CC1=S2#[N+]C12O   barrier 256 ± 2 kJ/mol, ΔE 50 ± 2 kJ/mol
  O=C=C=C=[S+]/N=C/[O-]   barrier 324 ± 9 kJ/mol, ΔE 153 ± 9 kJ/mol
  [O-]C1=CC2=S3#[N+]C23O1   barrier 370 ± 2 kJ/mol, ΔE -24 ± 2 kJ/mol

Start: O=C(Br)C#CF.O=C1[C@H](Br)[C@@H]1F
  FC1=C=C(Br)O[C@@]2(O1)[C@@H](F)[C@H]2Br   barrier 89 ± 4 kJ/mol, ΔE -57 ± 4 kJ/mol
  O[C@](Br)(C#CF)OC1=C(Br)[C@@H]1F   barrier 167 ± 4 kJ/mol, ΔE 13 ± 4 kJ/mol